Easiest reactions found, calculated (gas phase, no zero-point energy; reactants and products apart; closed-shell steps only)

Start: C=C(O)C(N)(OC)C(=C)OC
→ C=C(OC)/C(N)=C(\C)O.C=O: ΔE +0.16 ± 0.03 eV, barrier 1.94 ± 0.03 eV  (loss of formaldehyde)
→ C=C(O)/C(N)=C(\C)OC.C=O: ΔE +0.41 ± 0.03 eV, barrier 2.00 ± 0.03 eV  (loss of formaldehyde)
→ C=C(OC)C(N)(OC)C(C)=O: ΔE -0.61 ± 0.03 eV, barrier 2.52 ± 0.03 eV  ([1,3] hydrogen shift)
→ CO[C@@H]1CCC(=O)[C@]1(N)OC: ΔE -1.09 ± 0.03 eV, barrier 2.97 ± 0.09 eV
→ C=C(O)[C@@]1(OC)N[C@@]1(C)OC: ΔE +0.25 ± 0.03 eV, barrier 3.05 ± 0.03 eV
→ C=C(O)C(N)(OC)C(=O)CC: ΔE -1.05 ± 0.03 eV, barrier 3.32 ± 0.09 eV  ([1,3] shift of a group)
→ C#COC.CO/C(N)=C(\C)O: ΔE +2.05 ± 0.03 eV, barrier 3.36 ± 0.03 eV

---

Start: CNC#CNO.NB/C(N)=C/S
→ CNC=C=NO.NB/C(N)=C/S: ΔE -0.79 ± 0.04 eV, barrier 1.08 ± 0.04 eV  (hydrogen shift, carried by another molecule)

---

Start: C/C=C(/Cl)C#CO
→ C=CC(Cl)=C=CO: ΔE -0.29 ± 0.02 eV, barrier 1.83 ± 0.02 eV  ([1,5] hydrogen shift)
→ CC=C=C=C=O.Cl: ΔE +0.23 ± 0.02 eV, barrier 2.19 ± 0.02 eV  (loss of hydrogen chloride)
→ C=C/C(Cl)=C/[C]O: ΔE +0.89 ± 0.02 eV, barrier 2.46 ± 0.02 eV  ([1,4] hydrogen shift)
→ C/C=C(/Cl)C=C=O: ΔE -1.36 ± 0.02 eV, barrier 2.57 ± 0.02 eV
→ CC#CC#CO.Cl: ΔE +1.08 ± 0.02 eV, barrier 2.81 ± 0.02 eV  (loss of hydrogen chloride)

---

Start: CC[C@@H](C)[C@H]1C[C@](C)(O)C1
→ C=C(C)O.C=CC(C)CC: ΔE +0.80 ± 0.02 eV, barrier 3.07 ± 0.09 eV  (retro-[2+2] cycloaddition)
→ CC[C@@H](C)[C@@H]1C=C(C)C1.O: ΔE +0.75 ± 0.02 eV, barrier 3.21 ± 0.02 eV  (loss of water)
→ CC[C@@H](C)[C@H](C)CC(C)=O: ΔE -0.65 ± 0.02 eV, barrier 3.29 ± 0.02 eV
→ C.CCC(C)C1CC(=O)C1: ΔE +0.33 ± 0.02 eV, barrier 3.93 ± 0.02 eV  (loss of methane)
→ C.C/C=C/[C@H]1C[C@](C)(O)C1: ΔE +0.86 ± 0.02 eV, barrier 4.08 ± 0.09 eV  (loss of methane)

---

Start: C/C(F)=C1/CCSC1
→ C=C(F)C(=C)CCS: ΔE +0.72 ± 0.02 eV, barrier 2.83 ± 0.03 eV
→ C=C(F)C1=CSCC1.[H][H]: ΔE +1.33 ± 0.02 eV, barrier 2.87 ± 0.02 eV  (loss of hydrogen)
→ C=C(CC=S)C(C)F: ΔE +0.80 ± 0.02 eV, barrier 3.07 ± 0.09 eV
→ C=C=C1CCSC1.F: ΔE +1.21 ± 0.02 eV, barrier 3.13 ± 0.02 eV  (loss of hydrogen fluoride)
→ C=C/C(CS)=C(/C)F: ΔE +0.66 ± 0.02 eV, barrier 3.33 ± 0.09 eV
→ C[C@@H](F)[C@@]12CS[C@@H]1C2: ΔE +1.09 ± 0.02 eV, barrier 3.51 ± 0.09 eV

---

Start: CCC1(C)CCC(C)(C)C1=N
→ CCC(C)CCC(C)(C)C#N: ΔE +0.08 ± 0.03 eV, barrier 4.11 ± 0.03 eV

---

Start: C=N[C@@]1([C@](C)(Cl)Br)C[C@H]1C
→ C=CC/C(=N\C)C(C)(Cl)Br: ΔE -0.29 ± 0.03 eV, barrier 1.70 ± 0.03 eV
→ C=N/C(CC(C)Br)=C(/C)Cl: ΔE -0.52 ± 0.03 eV, barrier 1.87 ± 0.03 eV
→ C=N[C@@]1(C(=C)Br)C[C@H]1C.Cl: ΔE +0.69 ± 0.03 eV, barrier 2.00 ± 0.03 eV  (loss of hydrogen chloride)
→ C[C@@H]1CCN=C1[C@](C)(Cl)Br: ΔE -1.32 ± 0.03 eV, barrier 2.03 ± 0.09 eV  ([1,3] shift of a group)
→ C=CC/C(=N/C)C(C)(Cl)Br: ΔE +0.01 ± 0.03 eV, barrier 2.31 ± 0.03 eV
→ C=N/C(=C(/C)Br)C(C)CCl: ΔE -0.43 ± 0.03 eV, barrier 2.38 ± 0.03 eV
→ C/N=C1\CC1C.C=C(Cl)Br: ΔE +1.70 ± 0.03 eV, barrier 3.20 ± 0.03 eV
→ [CH]N[C@@]1([C@](C)(Cl)Br)C[C@H]1C: ΔE +1.55 ± 0.03 eV, barrier 3.72 ± 0.03 eV  ([1,2] hydrogen shift)

---

Start: C/C=C(\C)C(C=S)OC
→ C/C=C(C)/C=C/S.C=O: ΔE +0.26 ± 0.03 eV, barrier 1.79 ± 0.03 eV  (loss of formaldehyde)
→ C/C=C(C)/C(C[S-])=[O+]/C: ΔE +1.35 ± 0.03 eV, barrier 1.80 ± 0.03 eV  ([1,2] hydrogen shift)
→ C=O.CC/C(C)=C\C=S: ΔE +0.17 ± 0.03 eV, barrier 2.04 ± 0.03 eV  (loss of formaldehyde)
→ C=C[C@@]1(C)[C@H](OC)[C@@H]1S: ΔE +0.42 ± 0.03 eV, barrier 2.23 ± 0.03 eV
→ C=C1[C@@H](OC)CS[C@@H]1C: ΔE -0.73 ± 0.03 eV, barrier 2.42 ± 0.09 eV
→ CC#CC.CO/C=C\S: ΔE +1.36 ± 0.03 eV, barrier 2.68 ± 0.03 eV
→ C=C=CC.CO/C=C\S: ΔE +1.53 ± 0.03 eV, barrier 2.74 ± 0.03 eV

---

Start: CC1=CC(=O)N1C
→ C/N=C(\C)C=C=O: ΔE -0.18 ± 0.02 eV, barrier 0.52 ± 0.02 eV  (ring opening)
→ C/N=C(/C)C=C=O: ΔE -0.26 ± 0.02 eV, barrier 1.34 ± 0.02 eV  (ring opening)
→ C#CC.CN=C=O: ΔE +0.62 ± 0.02 eV, barrier 2.36 ± 0.02 eV  (retro-[2+2] cycloaddition)

---

Start: CCN(O)CCN
→ C=N.C=NCC.O: ΔE +0.12 ± 0.02 eV, barrier 2.53 ± 0.02 eV
→ C/C=N/CCN.O: ΔE -1.09 ± 0.02 eV, barrier 2.53 ± 0.02 eV  (loss of water)
→ C/C=N\CCN.O: ΔE -0.95 ± 0.02 eV, barrier 2.79 ± 0.02 eV  (loss of water)

---

Start: CC(N)=C=C(C)/C=C/F
→ CC1=CC(F)/C1=C(/C)N: ΔE -0.40 ± 0.03 eV, barrier 1.36 ± 0.03 eV  (ring closure (ring of 4))
→ CC1=CC(F)/C1=C(\C)N: ΔE -0.37 ± 0.03 eV, barrier 1.37 ± 0.03 eV  (ring closure (ring of 4))
→ CC(=N)/C=C(C)/C=C/F: ΔE -0.73 ± 0.03 eV, barrier 2.21 ± 0.03 eV  ([1,3] hydrogen shift)
→ CC(=N)C1=C(C)C1CF: ΔE +0.49 ± 0.03 eV, barrier 2.61 ± 0.03 eV
→ C=C(N)/C=C(C)\C=C\F: ΔE -0.59 ± 0.03 eV, barrier 2.62 ± 0.03 eV  ([1,3] hydrogen shift)
→ C/C(=C/CF)C1=C(N)C1: ΔE +0.63 ± 0.03 eV, barrier 2.73 ± 0.03 eV
→ C/C(C#CN)=C/C(C)F: ΔE +0.04 ± 0.03 eV, barrier 3.31 ± 0.03 eV  ([1,5] shift of a group)

---

Start: N=NC(=N)/C(F)=N/N
→ N#N.N=C/C(F)=N/N: ΔE -2.41 ± 0.02 eV, barrier 2.35 ± 0.09 eV  (loss of nitrogen)